Computed activation energies (gas phase, electronic energies; closed-shell steps only)

CC(=O)[c:2]1ccc(P(C)C)[nH:1]1>>CC(=O)[CH:2]1C=CC(P(C)C)=[N:1]1
broken N1–H3; formed C2–H3
barrier 234 ± 3 kJ/mol

Fc1ccc(-c2ccc(C([NH2:1])=[O:2])[nH]2)cc1>>Fc1ccc(-c2ccc(C(=[NH:1])[OH:2])[nH]2)cc1
broken N1–H3; formed O2–H3
barrier 207 ± 4 kJ/mol

C=C(C)c1ccc(S([CH3:1])=[O:2])[nH]1>>C=C(C)c1ccc([S+]([CH2-:1])[OH:2])[nH]1
broken C1–H3; formed O2–H3
barrier 219 ± 3 kJ/mol

C=C(C)c1c[cH:1]c(S(=O)[CH3:2])[nH]1>>C=C(C)C1=C[CH2:1]C(=S(=O)=[CH2:2])N1
broken C2–H3; formed C1–H3
barrier 311 ± 3 kJ/mol

CC(=O)Oc1cc[c:2](CC(=O)O)[nH:1]1>>CC(=O)OC1=[N:1][CH:2](CC(=O)O)C=C1
broken N1–H3; formed C2–H3
barrier 210 ± 4 kJ/mol

O=C(O)Cc1c[cH:1]c([O:2][C:3](=O)[CH3:4])[nH]1>>O=C(O)CC1=C[CH2:1]C(=[O:2])N1.O=[C:3]=[CH2:4]
broken O2–C3, C4–H5; formed C1–H5
barrier 254 ± 4 kJ/mol

O=C(O)Cc1ccc([O:1][C:2](=O)[CH3:3])[nH]1>>O=C(O)Cc1ccc([OH:1])[nH]1.O=[C:2]=[CH2:3]
broken O1–C2, C3–H4; formed O1–H4
barrier 292 ± 4 kJ/mol

CC(=O)Oc1ccc([CH2:1][C:2](=O)[OH:3])[nH]1>>CC(=O)Oc1ccc([CH3:1])[nH]1.O=[C:2]=[O:3]
broken C1–C2, O3–H4; formed C1–H4
barrier 313 ± 4 kJ/mol

CC(=O)[O:2]c1ccc(CC(=O)O)[nH:1]1>>CC(=O)[OH+:2]c1ccc(CC(=O)O)[n-:1]1
broken N1–H3; formed O2–H3
barrier 326 ± 4 kJ/mol

N#Cc1ccc(-c2cc[c:1]([C:2](=O)[OH:3])[nH]2)cc1>>N#Cc1ccc(-c2cc[cH:1][nH]2)cc1.O=[C:2]=[O:3]
broken C1–C2, O3–H4; formed C1–H4
barrier 278 ± 5 kJ/mol

CC(c1ccc(F)[nH:1]1)=[CH2:2]>>CC(=C1C=CC(F)=[N:1]1)[CH3:2]
broken N1–H3; formed C2–H3
barrier 193 ± 3 kJ/mol

C=C(C)[c:2]1ccc(F)[nH:1]1>>C=C(C)[CH:2]1C=CC(F)=[N:1]1
broken N1–H3; formed C2–H3
barrier 197 ± 3 kJ/mol

C=C(C)c1cc[c:1](F)[nH:2]1>>C=C(C)C1=[N:2][CH:1](F)C=C1
broken N2–H3; formed C1–H3
barrier 218 ± 3 kJ/mol

C=C(C)c1cc[c:1]([F:3])[nH:2]1>>C=C(C)C1=CC=[C:1]=[N:2]1.[FH:3]
broken C1–F3, N2–H4; formed F3–H4
barrier 366 ± 3 kJ/mol

c1c[nH]c(C([NH2:1])=[O:2])c1>>c1c[nH]c(C(=[NH:1])[OH:2])c1
broken N1–H3; formed O2–H3
barrier 207 ± 2 kJ/mol

NC(=O)c1cc[cH:1][nH:2]1>>NC(=O)C1=[N:2][CH2:1]C=C1
broken N2–H3; formed C1–H3
barrier 211 ± 2 kJ/mol

NC(=O)[c:2]1ccc[nH:1]1>>NC(=O)[CH:2]1C=CC=[N:1]1
broken N1–H3; formed C2–H3
barrier 217 ± 2 kJ/mol

O=C(c1[nH]cc[cH:1]1)[NH2:2]>>[O-]C(C1=[NH+]C=C[CH2:1]1)=[NH:2]
broken N2–H3; formed C1–H3
barrier 281 ± 3 kJ/mol

O=[C:2]([c:1]1ccc[nH]1)[NH2:3]>>O=[C:2]=[NH:3].c1c[nH][cH:1]c1
broken C1–C2, N3–H4; formed C1–H4
barrier 307 ± 3 kJ/mol

O=Cc1cc[c:1](F)[nH:2]1>>O=CC1=[N:2][CH:1](F)C=C1
broken N2–H3; formed C1–H3
barrier 234 ± 2 kJ/mol

Fc1c[cH:1]c(C=[O:2])[nH]1>>FC1=C[CH:1]2C(=C[O:2]2)N1
formed C1–O2
barrier 323 ± 2 kJ/mol

C[Si](C)(C)[c:1]1ccc(C=O)[nH:2]1>>C[Si](C)(C)[CH:1]1C=CC(C=O)=[N:2]1
broken N2–H3; formed C1–H3
barrier 230 ± 3 kJ/mol

CS(c1ccc(N)[nH:1]1)=[O:2]>>C[S+](c1ccc(N)[n-:1]1)[OH:2]
broken N1–H3; formed O2–H3
barrier 94 ± 3 kJ/mol

C[S:3](=O)[c:2]1[nH]c(N)c[cH:1]1>>C[S:3](=O)[CH:1]1C=C(N)N[C:2]1
broken C2–S3; formed C1–S3
barrier 226 ± 3 kJ/mol

CS(=O)[c:1]1ccc([NH2:2])[nH]1>>CS(=O)[CH:1]1C=CC(=[NH:2])N1
broken N2–H3; formed C1–H3
barrier 391 ± 3 kJ/mol

CC(=O)O[c:2]1ccc(CF)[nH:1]1>>CC(=O)O[CH:2]1C=CC(CF)=[N:1]1
broken N1–H3; formed C2–H3
barrier 221 ± 3 kJ/mol

C[C:4](=O)[O:3][c:2]1ccc(CF)[nH:1]1>>C[C:4](=O)[NH:1]/C(=C\C=[C:2]=[O:3])CF
broken N1–C2, O3–C4; formed N1–C4
barrier 243 ± 3 kJ/mol

O=[C:3]([O:2]c1[nH]c(CF)c[cH:1]1)[CH3:4]>>FCC1=C[CH2:1]C(=[O:2])N1.O=[C:3]=[CH2:4]
broken O2–C3, C4–H5; formed C1–H5
barrier 251 ± 3 kJ/mol

FCc1ccc(OC([CH3:1])=[O:2])[nH]1>>FCc1ccc(OC(=[CH2:1])[OH:2])[nH]1
broken C1–H3; formed O2–H3
barrier 322 ± 3 kJ/mol

CC(=O)Oc1c[cH:1][c:2]([CH2:3]F)[nH]1>>CC(=O)OC1=C[C@@H:1]2[C@H:2](N1)[C@@H:3]2F
broken C3–H4; formed C1–C3, C2–H4
barrier 382 ± 3 kJ/mol

CS(=O)(=O)c1cc[c:1](F)[nH:2]1>>CS(=O)(=O)C1=[N:2][CH:1](F)C=C1
broken N2–H3; formed C1–H3
barrier 223 ± 3 kJ/mol

O=S(c1ccc(F)[nH]1)([CH3:1])=[O:2]>>O=S(c1ccc(F)[nH]1)(=[CH2:1])[OH:2]
broken C1–H3; formed O2–H3
barrier 270 ± 3 kJ/mol

O=[S:2](=O)(c1cc[c:1](F)[nH]1)[CH3:3]>>O=[S:2](=O)=C1C=C[C:1](F)([CH3:3])N1
broken S2–C3; formed C1–C3
barrier 362 ± 3 kJ/mol